Loss of propene, calculated (gas phase, electronic energies; products apart; closed-shell steps only; machine-learned potential, ±0.7 kcal/mol)

(barrier, reaction energy; kcal/mol)
CCCC(=O)C(=O)CBr | C=CC.O=CC(=O)CBr | 71.2 | +31.9
CC(C)CC(=O)C(=O)CBr | C=C(O)C(=O)CBr.C=CC | 57.2 | +29.4
CCCS/C=C(/C)O | C=CC.CC(O)C=S | 60.2 | +31.0
C/C=C(N)\C=C\NC(C)C | C/C=C(/N)CC=N.C=CC | 60.0 | +23.1